Easiest reactions found, calculated (electronic energies, gas phase; products apart; closed-shell steps only)

# C#CN(OC)[C@H]1CO[C@@H]1C
→ C=C=N[C@H]1CO[C@@H]1C.C=O: activation energy 112 ± 3 kJ/mol   ΔE -160 ± 3 kJ/mol  (loss of formaldehyde)
→ C=C=NOC.CC1C=CO1: activation energy 214 ± 3 kJ/mol   ΔE 37 ± 3 kJ/mol
→ C#CN(OC)C(C=C)CO: activation energy 271 ± 3 kJ/mol   ΔE -18 ± 3 kJ/mol
→ C#CN(C=C)OC.CC=O: activation energy 275 ± 3 kJ/mol   ΔE 23 ± 3 kJ/mol  (retro-[2+2] cycloaddition)
→ C#CN(/C=C/C)OC.C=O: activation energy 280 ± 3 kJ/mol   ΔE 51 ± 3 kJ/mol  (retro-[2+2] cycloaddition)

# C=C=CC(C)(C=C)C=C
→ C#CCC/C=C(\C)C=C: activation energy 144 ± 2 kJ/mol   ΔE -25 ± 2 kJ/mol  ([3,3] sigmatropic shift)
→ C=C=C[C@@]1(C)[C@H]2CC[C@H]21: activation energy 264 ± 8 kJ/mol   ΔE 35 ± 2 kJ/mol
→ C#C.C=C/C=C(\C)C=C: activation energy 273 ± 2 kJ/mol   ΔE 72 ± 2 kJ/mol  (loss of acetylene)

# NC1OCN2COC=C12
→ C=[N+]1COC(N)/C1=C/[O-]: activation energy 96 ± 3 kJ/mol   ΔE 15 ± 3 kJ/mol  (ring opening)
→ C=[N+]1COC=C1C(N)[O-]: activation energy 232 ± 3 kJ/mol   ΔE 184 ± 3 kJ/mol  (ring opening)
→ N/C=C1\COCN1C=O: activation energy 246 ± 3 kJ/mol   ΔE -78 ± 3 kJ/mol
→ N=CC1=COCN1CO: activation energy 248 ± 3 kJ/mol   ΔE -12 ± 3 kJ/mol
→ N[C@H]1OCN2CO[C][C@@H]12: activation energy 264 ± 3 kJ/mol   ΔE 124 ± 3 kJ/mol  ([1,2] hydrogen shift)
→ NC1OC[N+]2=COC[C-]12: activation energy 274 ± 3 kJ/mol   ΔE 146 ± 3 kJ/mol  (hydrogen shift)

# OC/C(=C/[SiH3])SPS
→ OC/C(C[SiH3])=[S+]/P[S-]: activation energy 74 ± 2 kJ/mol   ΔE 65 ± 2 kJ/mol  ([1,5] hydrogen shift)
→ OC/C(S)=C/[SiH3].P=S: activation energy 155 ± 2 kJ/mol   ΔE 128 ± 2 kJ/mol
→ OCC1=C[SiH2]S1.PS: activation energy 191 ± 2 kJ/mol   ΔE 42 ± 2 kJ/mol
→ OC[C@H]1SPS[C@H]1[SiH3]: activation energy 213 ± 2 kJ/mol   ΔE -74 ± 2 kJ/mol
→ OCC(=S)C([SiH3])PS: activation energy 216 ± 9 kJ/mol   ΔE 10 ± 2 kJ/mol  ([1,3] shift of a group)

# CNC(C)=C=NCO
→ C=O.CNC(C)C#N: activation energy 105 ± 2 kJ/mol   ΔE -44 ± 2 kJ/mol  (loss of formaldehyde)
→ C=[NH+][C-](C)/C=N/CO: activation energy 156 ± 2 kJ/mol   ΔE 5 ± 2 kJ/mol  ([1,4] hydrogen shift)
→ C/N=C(C)/C=N/CO: activation energy 179 ± 2 kJ/mol   ΔE -78 ± 2 kJ/mol  ([1,3] hydrogen shift)
→ C=O.CNC(C)=C=N: activation energy 213 ± 2 kJ/mol   ΔE 73 ± 2 kJ/mol  (loss of formaldehyde)

# C=C(C(=O)F)N(C)O
→ C/C(C(=O)F)=[N+](/C)[O-]: activation energy 127 ± 2 kJ/mol   ΔE -35 ± 2 kJ/mol  ([1,4] hydrogen shift)
→ C=C1C(=O)ON1C.F: activation energy 191 ± 2 kJ/mol   ΔE 62 ± 2 kJ/mol  (loss of hydrogen fluoride)
→ C=NC(=C)C(=O)F.O: activation energy 251 ± 2 kJ/mol   ΔE -88 ± 2 kJ/mol  (loss of water)
→ C=C=NC.O=C(O)F: activation energy 256 ± 2 kJ/mol   ΔE -76 ± 2 kJ/mol

# CCO[C@H](OC)[C@@H](C)CC
→ C=C.CC[C@H](C)[C@H](O)OC: activation energy 299 ± 2 kJ/mol   ΔE 68 ± 2 kJ/mol  (loss of ethylene)
→ C=CC(OC)OCC.CC: activation energy 396 ± 9 kJ/mol   ΔE 106 ± 2 kJ/mol  (loss of ethane)
→ C.CCOC(=O)C(C)CC: activation energy 464 ± 2 kJ/mol   ΔE -87 ± 2 kJ/mol  (loss of methane)
→ CCCC(C)(OC)OCC: activation energy 541 ± 2 kJ/mol   ΔE -14 ± 2 kJ/mol

# CC#CC(=N)/N=C/C
→ CC#CC1=NC(C)N1: activation energy 143 ± 2 kJ/mol   ΔE 43 ± 2 kJ/mol  (ring closure (ring of 4))
→ C=C=C=C([NH-])/[NH+]=C/C: activation energy 247 ± 2 kJ/mol   ΔE 204 ± 2 kJ/mol  ([1,5] hydrogen shift)